Calculated reaction path (electronic energies, gas phase; ±2 kJ/mol)

CN(C)OC1(O)CCCO1 → CN(C)OC(=O)CCCO

Reactant (Å):
C 0.493 2.509 -0.214
N 0.194 1.402 -1.111
C 0.867 1.563 -2.389
O 0.795 0.231 -0.523
C -0.228 -0.626 -0.088
O -1.147 -0.860 -1.094
C 0.371 -1.933 0.384
C -0.616 -2.351 1.465
C -0.964 -1.006 2.088
O -0.869 -0.047 1.030
H 0.057 3.411 -0.639
H 0.037 2.307 0.751
H 1.572 2.648 -0.092
H 1.951 1.648 -2.265
H 0.642 0.706 -3.018
H 0.485 2.468 -2.860
H -1.463 0.019 -1.343
H 1.354 -1.725 0.805
H 0.467 -2.634 -0.439
H -1.498 -2.800 1.012
H -0.199 -3.047 2.188
H -1.970 -0.964 2.500
H -0.252 -0.737 2.871

Transition state (Å), 165 kJ/mol above it:
C 0.875 2.554 -0.296
N 0.342 1.485 -1.119
C 0.918 1.483 -2.452
O 0.841 0.280 -0.485
C -0.137 -0.618 -0.275
O -1.144 -0.720 -1.091
C 0.380 -1.832 0.457
C -0.772 -2.302 1.337
C -1.298 -1.023 1.981
O -1.253 -0.006 0.990
H 0.556 3.496 -0.739
H 0.451 2.469 0.701
H 1.969 2.531 -0.238
H 2.011 1.428 -2.429
H 0.514 0.640 -3.005
H 0.614 2.406 -2.941
H -1.744 -0.328 -0.100
H 1.250 -1.554 1.051
H 0.673 -2.576 -0.282
H -1.542 -2.755 0.716
H -0.452 -3.031 2.079
H -2.316 -1.130 2.355
H -0.654 -0.716 2.808

Product (Å), at -10 kJ/mol:
C 1.394 2.656 -0.980
N 0.543 1.553 -1.390
C 0.914 1.061 -2.709
O 0.890 0.503 -0.450
C -0.098 -0.399 -0.277
O -1.125 -0.417 -0.902
C 0.316 -1.415 0.759
C -0.879 -2.143 1.353
C -1.628 -1.304 2.375
O -1.947 -0.006 1.904
H 1.193 3.484 -1.658
H 1.131 2.953 0.031
H 2.459 2.400 -1.026
H 1.971 0.779 -2.756
H 0.286 0.211 -2.959
H 0.720 1.861 -3.420
H -2.310 -0.085 1.017
H 0.911 -0.916 1.525
H 0.978 -2.118 0.249
H -1.552 -2.430 0.543
H -0.550 -3.063 1.840
H -2.530 -1.836 2.693
H -1.007 -1.146 3.257

Changing bonds at start, saddle and product (Å; atoms numbered as listed): C5-O10 1.41, 1.80, 2.89; O6-H17 0.97, 1.22, 2.28; O10-H17 2.45, 1.24, 0.96


C=CSC(O)O → CC=S.O=CO (loss of formic acid)

Reactant (Å):
C -0.845 -2.267 0.048
C -0.575 -1.045 -0.410
S -0.875 0.412 0.518
C 0.393 1.513 -0.210
O 0.382 2.693 0.523
O 1.634 0.895 -0.280
H -0.714 -3.128 -0.589
H -1.213 -2.430 1.053
H -0.200 -0.890 -1.413
H 0.121 1.781 -1.225
H 0.512 2.484 1.452
H 1.780 0.412 0.539

Transition state (Å), 110 kJ/mol above it:
C -0.224 -1.551 0.065
C -1.048 -0.821 -0.784
S -1.570 0.726 -0.407
C 0.627 1.489 0.015
O 0.537 2.122 1.192
O 1.372 0.466 -0.103
H 0.137 -2.520 -0.252
H -0.317 -1.391 1.132
H -1.187 -1.179 -1.800
H 0.476 2.156 -0.824
H 0.841 1.512 1.873
H 0.757 -0.576 -0.101

Product (Å), at -36 kJ/mol:
C -0.385 -1.699 0.053
C -1.142 -0.805 -0.862
S -2.112 0.409 -0.412
C 1.077 1.804 0.059
O 0.912 2.462 1.211
O 1.678 0.773 -0.062
H -0.657 -2.738 -0.139
H -0.577 -1.454 1.093
H -1.007 -1.003 -1.923
H 0.588 2.342 -0.756
H 1.342 1.938 1.900
H 0.681 -1.596 -0.154

Bond lengths, start to saddle to product (Å; atoms in order): S3-C4 1.83, 2.36, 3.51; O6-H12 0.96, 1.21, 2.57; C1-H12 3.78, 1.39, 1.09


CONC(C)=C=O → C=O.CC(=N)C=O (loss of formaldehyde)

Reactant (Å):
C -0.728 1.627 1.013
O -1.176 1.129 -0.234
N -0.092 0.638 -1.034
C 0.478 -0.555 -0.496
C -0.220 -1.851 -0.767
C 1.584 -0.464 0.219
O 2.595 -0.354 0.793
H -0.025 2.456 0.872
H -0.256 0.847 1.613
H -1.614 1.990 1.525
H 0.592 1.389 -1.077
H -0.324 -1.991 -1.841
H -1.216 -1.841 -0.324
H 0.331 -2.692 -0.353

Transition state (Å), 90 kJ/mol above it:
C -0.658 1.621 0.829
O -1.037 1.646 -0.434
N 0.218 0.365 -1.502
C 0.501 -0.585 -0.654
C -0.398 -1.775 -0.509
C 1.374 -0.277 0.409
O 2.387 -0.208 0.970
H -0.097 2.501 1.176
H 0.129 0.742 0.999
H -1.438 1.324 1.543
H 0.844 1.163 -1.453
H -0.755 -2.040 -1.502
H -1.261 -1.521 0.105
H 0.117 -2.626 -0.067

Product (Å), at -165 kJ/mol:
C -0.959 1.898 1.432
O -1.279 0.749 1.238
N 0.724 0.287 -1.848
C 0.462 -0.483 -0.870
C -0.478 -1.637 -0.985
C 1.102 -0.257 0.481
O 1.815 0.694 0.703
H 0.085 2.225 1.317
H 0.900 -1.013 1.255
H -1.701 2.650 1.728
H 1.391 0.996 -1.530
H -0.852 -1.712 -2.001
H -1.309 -1.506 -0.292
H 0.027 -2.566 -0.717

Changing bonds at start, saddle and product (Å; atoms numbered as listed): C1-H9 1.09, 1.19, 3.46; O2-N3 1.43, 2.09, 3.71; C6-H9 2.66, 1.71, 1.10